Calculated start, saddle point and product (gas phase, no zero-point energy; from a machine-learned potential, ±2 kJ/mol)

C=C=C1C=NOC1 → C=C1C/C1=C\N=O ([1,5] shift of a group)

Reactant (Å):
C 0.175 -0.692 -2.363
C 0.116 -0.296 -1.119
C 0.056 0.105 0.126
C 0.872 1.120 0.776
N 0.578 1.293 2.013
O -0.460 0.435 2.368
C -0.859 -0.357 1.229
H -0.419 -0.214 -3.130
H 0.820 -1.510 -2.658
H 1.658 1.704 0.325
H -0.728 -1.409 1.477
H -1.907 -0.155 1.018

Transition state (Å), 276 kJ/mol above it:
C -0.183 -0.741 -2.226
C 0.025 -0.265 -1.015
C 0.167 0.378 0.151
C 1.014 1.204 0.877
N 0.583 1.484 2.128
O -0.221 0.695 2.664
C -0.704 -0.622 0.711
H -0.308 -0.066 -3.062
H -0.223 -1.804 -2.414
H 1.795 1.817 0.463
H -0.293 -1.392 1.343
H -1.749 -0.666 0.442

Product (Å), at 174 kJ/mol:
C 0.039 -0.828 -2.134
C -0.123 -0.538 -0.849
C 0.127 0.321 0.245
C 0.675 1.413 0.776
N 0.555 1.768 2.167
O -0.166 1.034 2.819
C -0.694 -0.897 0.478
H 0.615 -0.181 -2.780
H -0.403 -1.716 -2.562
H 1.273 2.110 0.209
H -0.242 -1.704 1.043
H -1.754 -0.760 0.651

Bond lengths, start to saddle to product (Å; atoms in order): O6-C7 1.44, 2.40, 3.08; C2-C7 2.54, 1.91, 1.49


CC(C)C(=N)O → CC(C)C(N)=O ([1,3] hydrogen shift)

Reactant (Å):
C 0.979 1.156 0.293
C -0.067 0.261 -0.368
C 0.600 -0.867 -1.154
C -1.009 -0.298 0.664
N -2.255 -0.105 0.792
O -0.376 -1.108 1.541
H 0.513 1.987 0.820
H 1.654 1.562 -0.459
H 1.567 0.584 1.009
H -0.672 0.861 -1.050
H 1.223 -0.452 -1.945
H 1.229 -1.464 -0.496
H -0.141 -1.524 -1.609
H -2.595 0.521 0.070
H -1.054 -1.414 2.155

Transition state (Å), 142 kJ/mol above it:
C 0.978 1.182 0.230
C -0.009 0.201 -0.403
C 0.723 -0.913 -1.143
C -0.873 -0.375 0.672
N -2.116 -0.118 0.972
O -0.450 -1.245 1.523
H 0.460 1.984 0.754
H 1.607 1.624 -0.542
H 1.616 0.661 0.942
H -0.656 0.741 -1.097
H 1.355 -0.489 -1.922
H 1.349 -1.470 -0.448
H 0.027 -1.611 -1.605
H -2.706 0.533 0.475
H -1.706 -1.006 1.855

Product (Å), at -47 kJ/mol:
C 0.993 1.157 0.250
C 0.012 0.144 -0.336
C 0.738 -0.902 -1.172
C -0.722 -0.534 0.808
N -2.023 -0.171 0.970
O -0.179 -1.333 1.546
H 0.480 1.919 0.835
H 1.544 1.652 -0.549
H 1.703 0.647 0.899
H -0.712 0.670 -0.963
H 1.296 -0.418 -1.972
H 1.431 -1.457 -0.544
H 0.041 -1.610 -1.618
H -2.466 0.492 0.368
H -2.536 -0.559 1.742

Changing bonds at start, saddle and product (Å; atoms numbered as listed): O6-H15 0.96, 1.32, 2.49; N5-H15 2.24, 1.32, 1.00